Computed reactant, transition state and product (gas phase, no zero-point energy; machine-learned potential, ±0.7 kcal/mol)

CC/N=C1\N=C(C)CN1C → CC/N=C1\[N-]C(C)C=[N+]1C ([1,2] hydrogen shift)

23
reactant, positions in Å
C -1.50 -0.96 -2.83
C -1.64 0.25 -1.93
N -1.56 -0.14 -0.53
C -0.45 -0.02 0.06
N 0.76 0.54 -0.46
C 1.59 0.62 0.51
C 2.97 1.16 0.38
C 1.04 0.11 1.81
N -0.21 -0.44 1.37
C -1.30 -0.65 2.28
H -2.23 -1.72 -2.56
H -0.50 -1.39 -2.72
H -1.65 -0.69 -3.87
H -0.88 0.99 -2.18
H -2.62 0.71 -2.08
H 3.13 1.52 -0.64
H 3.12 1.98 1.08
H 3.70 0.39 0.61
H 0.91 0.93 2.53
H 1.69 -0.64 2.28
H -1.61 0.28 2.77
H -2.15 -1.04 1.72
H -1.02 -1.37 3.05

23
transition state, 45.9 kcal/mol above the reactant
C -1.44 -0.77 -2.80
C -1.76 0.36 -1.83
N -1.62 -0.07 -0.45
C -0.45 0.06 0.05
N 0.72 0.58 -0.43
C 1.59 0.59 0.61
C 3.06 0.77 0.41
C 0.99 -0.01 1.77
N -0.25 -0.34 1.42
C -1.35 -0.71 2.28
H -2.08 -1.63 -2.60
H -0.40 -1.08 -2.69
H -1.59 -0.46 -3.83
H -1.10 1.21 -2.04
H -2.79 0.68 -1.98
H 3.24 1.62 -0.24
H 3.58 0.93 1.36
H 3.47 -0.11 -0.07
H 1.25 1.43 1.55
H 1.43 -0.23 2.73
H -2.04 0.13 2.38
H -1.89 -1.53 1.81
H -0.97 -1.01 3.25

23
product, +29.4 kcal/mol relative to the reactant
C -1.23 -0.44 -2.75
C -1.87 0.51 -1.74
N -1.66 0.05 -0.37
C -0.49 0.32 0.08
N 0.62 0.91 -0.32
C 1.58 0.88 0.75
C 2.89 0.21 0.36
C 0.90 0.16 1.87
N -0.27 -0.17 1.49
C -1.30 -0.88 2.23
H -1.64 -1.44 -2.64
H -0.16 -0.48 -2.59
H -1.42 -0.10 -3.77
H -1.45 1.51 -1.88
H -2.94 0.57 -1.92
H 3.31 0.74 -0.49
H 3.61 0.22 1.18
H 2.71 -0.82 0.06
H 1.81 1.90 1.11
H 1.28 -0.08 2.85
H -2.19 -0.26 2.25
H -1.54 -1.79 1.68
H -0.94 -1.11 3.23

Bond lengths, start to saddle to product (Å; atoms in order): C8–H19 1.10, 1.48, 2.10; C6–H19 2.15, 1.31, 1.10